Calculated start, saddle point and product (electronic energies, gas phase; machine-learned potential, ±0.02 eV)

[SiH3]C1CC=C1C=S → C=C/C(C=S)=C\[SiH3] (ring opening)

Start (Å)
Si -1.04 -1.16 -1.18
C -0.02 0.34 -0.69
C -0.82 1.42 0.13
C 0.08 1.08 1.28
C 0.81 0.19 0.57
C 1.96 -0.61 0.89
S 2.71 -1.59 -0.17
H -1.77 -1.61 0.02
H -0.22 -2.26 -1.70
H -2.03 -0.76 -2.21
H 0.53 0.74 -1.55
H -1.89 1.21 0.28
H -0.71 2.43 -0.26
H 0.13 1.42 2.30
H 2.32 -0.52 1.91

Saddle point (Å), 1.39 eV above the start
Si -1.65 -0.64 -0.89
C 0.16 -0.25 -0.79
C -0.29 1.74 0.04
C 0.30 0.99 1.09
C 0.84 -0.12 0.47
C 1.96 -0.92 0.91
S 2.62 -2.13 0.04
H -1.82 -2.06 -1.27
H -2.33 0.17 -1.92
H -2.28 -0.40 0.42
H 0.76 -0.49 -1.66
H 0.33 2.02 -0.80
H -1.19 2.34 0.17
H 0.23 1.21 2.14
H 2.37 -0.66 1.88

Product (Å), -0.15 eV from the start
Si -1.64 -0.68 -1.20
C 0.14 -0.86 -0.68
C -0.54 1.89 0.56
C 0.22 0.92 1.07
C 0.80 -0.19 0.30
C 2.17 -0.56 0.69
S 3.13 -1.67 -0.01
H -2.06 -1.97 -1.79
H -1.79 0.37 -2.23
H -2.49 -0.35 -0.05
H 0.73 -1.64 -1.16
H -0.77 1.93 -0.50
H -0.94 2.68 1.18
H 0.48 0.96 2.12
H 2.56 -0.00 1.54

Bond lengths, start to saddle to product (Å; atoms in order): C2–C3 1.58, 2.20, 3.09